[4+2] cycloaddition: 6 computed examples (gas phase, electronic energies; relative to separate molecules; ±0.8 kcal/mol)

barrier, reaction energy in kcal/mol
C=C(Br)C1=NC1.O=C1C/C1=C/O>>O[C@H]1C2=C(C2)OC[C@]1(Br)C1=NC1  39.2  -2.8
O/C=C\P.S=CC#CSS>>O[C@H]1C(SS)=C=CS[C@H]1P  22.4  -20.9
O=CNC(Cl)Cl.c1cc[nH]c1>>ClC(Cl)N[C@H]1O[C@@H]2C=C[C@H]1N2  35.1  22.8
O/C=C\P.S=CC#CSS>>O[C@H]1SC=C=C(SS)[C@H]1P  22.4  -18.7
COC#CS.O=C(F)/C=C\F>>COC1=C(S)C(F)C=C(F)O1  26.8  -46.9
CC1=CC1SN.N#C/C=N\C=O>>C[C@@]12[C@@H](C#N)N=CO[C@@H]1[C@H]2SN  11.5  -55.2